Calculated relative energies of isomers, kcal/mol (gas phase, no zero-point energy; best shapes found; ±0.6 kcal/mol)

| isomer | energy |
|---|---|
| CC(F)C(=N)CO | 0 |
| CC(F)/C(N)=C\O | 5 |
| C/C(F)=C(\N)CO | 6 |
| C[C@H](F)[C@@]1(N)CO1 | 13 |

| isomer | energy |
|---|---|
| CC(C)(N)C(F)=S | 0 |
| C[C@@]1(F)S[C@]1(C)N | 1 |
| C=C(N)C(C)(F)S | 4 |
| C=C(F)C(C)(N)S | 9 |
| CC(=[NH2+])C(C)(F)[S-] | 17 |

| isomer | energy |
|---|---|
| CC(=N)OCCCS | 0 |
| C=C(N)OCCCS | 12 |
| N[C]CSCCCO | 41 |

| isomer | energy |
|---|---|
| CN(C)/N=C/CBr | 0 |
| CN(C)N1CC1Br | 22 |
| C[NH+](C)N1C[C-]1Br | 73 |

| isomer | energy |
|---|---|
| C[C@]12O[C@H](O)C[C@H]1S2 | 0 |
| CC1=C(S)OC(C)O1 | 10 |
| CC(=C=S)OC(C)O | 26 |
| C/C([S-])=C(/C)OC=[OH+] | 56 |

| isomer | energy |
|---|---|
| COCC=[N+]([O-])[O-] | 0 |
| COC[C]N([O-])O | 35 |
| COC[CH-]ON=O | 40 |

| isomer | energy |
|---|---|
| C=C(NC)/C(C)=N/SC | 0 |
| C/N=C(C)\C(C)=N\SC | 2 |
| C=C([N-]SC)/C(C)=[NH+]/C | 31 |

| isomer | energy |
|---|---|
| N#CCc1ccon1 | 0 |
| N#C/C=C1\C=CON1 | 22 |
| C1=NC1c1ccon1 | 41 |
| N=C1CC2=NOC=C12 | 44 |
| [C]1Cc2nocc2N1 | 52 |
| N#CCC1=C=CON1 | 59 |

| isomer | energy |
|---|---|
| C=C(C)C(O)[CH-]C#N | 0 |
| [CH2-]C(C)(O)/C=C/C#N | 18 |
| C=C(C)C([O-])C=C=N | 31 |

| isomer | energy |
|---|---|
| C[C@H]1NC[C@@H](S)[C@@]1(C)P | 0 |
| CN[C@H](C)[C@](C)(P)C=S | 18 |
| C[C@@H](NCC=S)[C@H](C)P | 19 |